Calculated reaction energies (electronic energies, gas phase; reactants and products apart; closed-shell steps only; machine-learned potential)

C/N=N\C(=O)[C@@]1(C)[C@H]2C[C@H]21
→ C=N/N=C(\O)[C@@]1(C)[C@H]2C[C@H]21: ΔE -61 ± 3 kJ/mol


C[SiH2]COC(=O)ON
→ C[Si@H]1CO[C@@H](ON)O1: ΔE -81 ± 2 kJ/mol
→ C[SiH](COC=O)ON: ΔE -103 ± 2 kJ/mol
→ CC[SiH2]OC(=O)ON: ΔE -142 ± 2 kJ/mol
→ C[SiH2]COC1(O)NO1: ΔE 115 ± 2 kJ/mol
→ C=[SiH]C.NOC(=O)O: ΔE 120 ± 2 kJ/mol


C=C[C@]1(C)N[C@]1(C)F
→ C=C[C-](C)/[NH+]=C(\C)F: ΔE 96 ± 2 kJ/mol
→ C=CC1(C)N=C1C.F: ΔE 71 ± 2 kJ/mol
→ C=CC(=C)C(C)(N)F: ΔE -64 ± 2 kJ/mol
→ CC(=N)/C(C)=C\CF: ΔE -53 ± 2 kJ/mol
→ C=CC(C)(N)C(=C)F: ΔE -22 ± 2 kJ/mol


N/N=C1\NOS1.N=C1C=COC1
→ N=N[C@]1([C@H]2COCC2=N)NOS1: ΔE -33 ± 4 kJ/mol


C[C@H](NN)[C@@H](N)F
→ CC(C=N)NN.F: ΔE 66 ± 2 kJ/mol
→ C/C(=C/N)NN.F: ΔE 66 ± 2 kJ/mol
→ C[C-](N[NH3+])C(N)F: ΔE 268 ± 2 kJ/mol
→ CC(=N)C(N)F.N: ΔE -59 ± 2 kJ/mol
→ C/C(=C\F)NN.N: ΔE 92 ± 2 kJ/mol


C=CC(O)(CO)CC(C)C
→ C/C=C(\O)CC(C)C.C=O: ΔE 63 ± 2 kJ/mol
→ C/C=C(/O)CO.C=C(C)C: ΔE 82 ± 2 kJ/mol
→ CC(C)C[C@]1(O)CO[C@@H]1C: ΔE 29 ± 2 kJ/mol
→ C=C.CC(C)CC(=O)CO: ΔE 44 ± 2 kJ/mol
→ C[C@H]1C[C@H](C)[C@@](O)(CO)C1: ΔE -74 ± 2 kJ/mol
→ C=CC(O)CC(C)C.C=O: ΔE 98 ± 2 kJ/mol


O=C1NC(Br)NO1
→ Br.O=c1[nH]cno1: ΔE -1 ± 2 kJ/mol
→ Br.O=c1nc[nH]o1: ΔE 54 ± 2 kJ/mol
→ O=C(O)N/C=N/Br: ΔE -81 ± 2 kJ/mol
→ OC1=NC(Br)NO1: ΔE 57 ± 2 kJ/mol


CCCSSCS(C)(=O)=O
→ CCCSSC=S(C)(=O)O: ΔE 158 ± 3 kJ/mol
→ C=S(=O)(O)CSSCCC: ΔE 198 ± 3 kJ/mol
→ CCCS.CS(=O)(=O)C=S: ΔE 146 ± 3 kJ/mol
→ C=CC.CS(=O)(=O)CSS: ΔE 112 ± 3 kJ/mol
→ CC[CH-][SH+]SCS(C)(=O)=O: ΔE 195 ± 3 kJ/mol
→ CCCSSS(=O)(=O)CC: ΔE -25 ± 3 kJ/mol